Lowest calculated barriers found (electronic energies, gas phase; relative to separate molecules; products apart, ions in contact; closed-shell steps only)

Reactions of CC1CC(S)[BH-]2[OH+]C21C

| product | reaction energy (kJ/mol) | barrier (kJ/mol) | kind |
|---|---|---|---|
| C[C@@H]1C[C@H](S)B(O)[C@H]1C | -194 ± 3 | 95 ± 3 |  |
| C=C1[BH-]([OH2+])C(S)CC1C | -8 ± 3 | 131 ± 3 |  |

Reactions of C=CC(Br)B(S)NC=N

| product | reaction energy (kJ/mol) | barrier (kJ/mol) | kind |
|---|---|---|---|
| C=CC(Br)B(S)/N=C/N | 21 ± 3 | 208 ± 3 | [1,3] hydrogen shift |
| C/C=C/Br.N=CN=BS | 179 ± 3 | 241 ± 3 |  |
| Br.C=C=CB(S)NC=N | 107 ± 3 | 259 ± 3 | loss of hydrogen bromide |
| N=CNB1SCCC1Br | -76 ± 3 | 268 ± 9 |  |
| SB1N=CNCCC1Br | -18 ± 3 | 287 ± 3 |  |
| SB1NC=NCCC1Br | -43 ± 3 | 321 ± 9 |  |

Reactions of C=C1NOCO1.NC1(F)NCO1

| product | reaction energy (kJ/mol) | barrier (kJ/mol) | kind |
|---|---|---|---|
| CC1=NOCO1.NC1(F)NCO1 | -85 ± 4 | 199 ± 4 | hydrogen shift, carried by another molecule |

Reactions of [SiH3]/C=C1\NCNN1

| product | reaction energy (kJ/mol) | barrier (kJ/mol) | kind |
|---|---|---|---|
| [SiH3]CC1=NCNN1 | -31 ± 2 | 234 ± 2 | [1,3] hydrogen shift |

Reactions of [SiH3]/C(Br)=C1/NCCO1

| product | reaction energy (kJ/mol) | barrier (kJ/mol) | kind |
|---|---|---|---|
| Br[SiH2]/C=C1\NCCO1 | -162 ± 2 | 245 ± 2 |  |
| [Br-].[SiH2]=CC1=[NH+]CCO1 | 50 ± 2 | 321 ± 9 | loss of bromide |
| OCCN=C=C([SiH3])Br | 88 ± 2 | 350 ± 2 |  |

Reactions of CNOCC=O.COC[SiH3]

| product | reaction energy (kJ/mol) | barrier (kJ/mol) | kind |
|---|---|---|---|
| CNOCCO[SiH2]COC | -179 ± 3 | 146 ± 3 | addition |